Isomers by computed energy, kcal/mol (gas phase, electronic energies; best shapes found; ±0.6 kcal/mol)

| isomer | energy |
|---|---|
| C=C(NC)C(N)CC=O | 0.0 |
| C/N=C1\COCCC1N | 0.0 |
| C=NC(=C)C(N)CCO | 11.2 |
| C=CC(N)/C(CO)=N/C | 12.9 |
| CN[C@]12COCC[C@H]1N2 | 13.3 |
| CCOC/C(C=N)=N\C | 13.3 |
| C=C1C(N)CCON1C | 31.8 |

---

| isomer | energy |
|---|---|
| C=N[C@@]1(F)C[C@@H](O)CCN1 | 0.0 |
| CN1O[C@H]2CCN[C@]1(F)C2 | 33.0 |
| CNOC1CCN=C(F)C1 | 36.0 |
| CN(O)C1(F)CC=CCN1 | 36.1 |
| C=CCC/[NH+]=C(/F)N(C)[O-] | 62.0 |

---

| isomer | energy |
|---|---|
| N=CC/C(C=O)=C/O | 0.0 |
| NC(C=O)CC=C=O | 8.0 |
| N[C@H]1CC(=C=O)[C@H]1O | 19.9 |
| NC(C=O)CC#CO | 36.3 |

---

| isomer | energy |
|---|---|
| C=C1C=CSC(=C)C1(C)C | 0.0 |
| C=C1SC2(C=CC2)C1(C)C | 26.2 |
| C=C1SC2C=C(C2)C1(C)C | 49.5 |